Calculated start, saddle point and product (electronic energies, gas phase; ±0.4 kcal/mol)

C/C(=C/O)C1CCC1 → CCC/C=C(\C)C=O

Reactant (Å):
C 1.4 1.7 -0.4
C 1.0 0.2 -0.6
C 1.6 -0.5 -1.5
O 1.4 -1.9 -1.7
C 0.0 -0.4 0.3
C -0.7 0.4 1.4
C -2.0 -0.4 1.2
C -1.4 -0.8 -0.2
H 0.5 2.3 -0.6
H 1.7 1.9 0.6
H 2.2 1.9 -1.1
H 2.4 -0.2 -2.2
H 0.7 -2.2 -1.2
H 0.4 -1.3 0.8
H -0.9 1.5 1.0
H -0.3 0.5 2.4
H -2.9 0.1 1.2
H -2.0 -1.3 1.8
H -1.6 -1.8 -0.6
H -1.7 -0.1 -1.0

Transition state (Å), 45.9 kcal/mol above it:
C 1.5 1.8 -0.4
C 1.3 0.3 -0.3
C 1.6 -0.5 -1.4
O 1.0 -1.7 -1.5
C 0.4 -0.3 0.6
C -0.7 0.3 1.4
C -1.8 -0.7 1.0
C -1.4 -1.0 -0.5
H 0.6 2.4 -0.6
H 1.9 2.2 0.6
H 2.2 2.0 -1.1
H 2.1 -0.2 -2.2
H -0.1 -1.5 -0.9
H 0.6 -1.3 0.9
H -0.9 1.3 1.0
H -0.5 0.4 2.4
H -2.8 -0.3 1.0
H -1.7 -1.5 1.6
H -1.8 -1.9 -0.8
H -1.5 -0.2 -1.2

Product (Å), at -15.3 kcal/mol:
C 1.2 1.5 -0.9
C 1.4 0.1 -0.3
C 2.6 -0.7 -0.9
O 2.9 -1.8 -0.6
C 0.7 -0.5 0.6
C -0.5 0.1 1.3
C -1.8 -0.6 1.0
C -2.2 -0.5 -0.5
H 0.2 1.7 -1.0
H 1.6 2.3 -0.2
H 1.7 1.6 -1.8
H 3.2 -0.1 -1.7
H -1.4 -0.8 -1.2
H 0.9 -1.5 0.9
H -0.6 1.2 1.1
H -0.3 0.1 2.4
H -2.6 -0.3 1.6
H -1.7 -1.7 1.2
H -3.1 -1.0 -0.7
H -2.4 0.6 -0.7

Bond lengths, start to saddle to product (Å; atoms in order): O4–H13 0.96, 1.22, 4.45; C5–C8 1.56, 2.15, 3.09; C8–H13 2.65, 1.42, 1.09


O=C=C=C1CC1Br → C=CC(Br)=C=C=O

Reactant (Å):
O -3.5 1.3 -0.4
C -2.4 1.0 -0.2
C -1.1 0.9 0.2
C -0.0 0.2 -0.0
C 0.7 -0.9 -0.7
C 1.3 -0.1 0.4
Br 1.6 -0.9 2.1
H 0.4 -1.9 -0.5
H 1.0 -0.8 -1.7
H 2.1 0.6 0.2

Transition state (Å), 32.6 kcal/mol above it:
O -3.7 1.5 0.3
C -2.6 1.2 0.2
C -1.4 0.8 0.1
C -0.2 0.4 0.1
C 1.1 -1.1 -0.9
C 1.1 -0.1 0.1
Br 1.6 -0.7 2.2
H 0.3 -1.9 -0.9
H 1.9 -1.2 -1.6
H 1.9 0.6 -0.0

Product (Å), at -23.1 kcal/mol:
O -3.4 0.3 1.2
C -2.3 0.2 0.9
C -1.2 0.0 0.3
C 0.1 0.2 0.6
C 1.0 -0.5 -1.6
C 1.2 -0.1 -0.3
Br 0.7 0.7 2.3
H -0.0 -0.7 -1.9
H 1.8 -0.7 -2.2
H 2.2 0.1 0.0

Changing bonds at start, saddle and product (Å; atoms numbered as listed): C4–C5 1.47, 2.22, 2.45; C6–Br7 1.91, 2.27, 2.82; C4–Br7 2.90, 2.99, 1.92